Retro-[2+2] cycloaddition, calculated (gas phase, electronic energies; products apart; closed-shell steps only)

reaction energy, barrier in kcal/mol
C[C@H]1C[Si@@H](N=O)S1 → C=CC.O=N[SiH]=S: 35.2 ± 2.1, 27.7 ± 2.1
C1=NN2CN12 → C#N.C1N=N1: -27.1 ± 0.3, 31.3 ± 2.0
CC[C@]1(C)N[C@@](C)(O)O1 → CC(=O)O.CCC(C)=N: -8.9 ± 0.6, 35.8 ± 0.6
CN[C@H]1C(=N)C[C@@]1(C)N → C=C(C)N.CNC=C=N: 31.7 ± 0.6, 47.1 ± 0.6
O=C1COC1Cl → C=O.O=C=CCl: 20.8 ± 0.4, 52.9 ± 2.0
C/C=C(/C)P1COC1S → C/C=C(C)\P=C\S.C=O: 11.1 ± 0.6, 52.9 ± 2.1
N[C@H]1CO[C@@]1(O)C=O → C=O.N/C=C(/O)C=O: 9.1 ± 0.6, 53.1 ± 0.6
CN(C)C1(N)SSC1=O → CN(C)C(N)=S.O=C=S: -20.6 ± 0.7, 55.2 ± 2.1
F[C@]12CO[C@H]1ON2 → C=O.FC1=CON1: 26.2 ± 0.5, 59.4 ± 0.5
CC1(CCO)CCS1 → C=C.CC(=S)CCO: 23.5 ± 0.6, 62.1 ± 2.1
CC[C@H]1OC[C@@]1(F)S → C=C(F)S.CCC=O: 7.6 ± 0.6, 68.9 ± 0.6
CO[C@]1(O[C@H](C)NO)CCN1 → C=C(OC)OC(C)NO.C=N: 23.3 ± 0.8, 69.6 ± 0.8